Isomers, calculated energies in kJ/mol (electronic energies, gas phase; best shapes found; from a machine-learned potential)

C=CC(C)(C)N=C ≈ C=NC/C(C)=C\C < C=CC1(C)CN1C < C=C[C-](C)[N+](=C)C
0, 0, 59 ± 2, 110 ± 2

CC1=CSCOC1=S < SC1=C2CC2SCO1 < S=C1OCS[C@H]2C[C@H]12
0, 163 ± 2, 173 ± 2

C[C@]1(S)CSC[C@@H](Cl)CC1=O < C[C@]12CSC[C@@H](Cl)C[C@]1(O)S2 < CC(=S)CSCC(Cl)CC=O < C=C(S)CSCC(Cl)CC=O < C=C(Cl)CSCC(C)(S)C=O
0, 85 ± 3, 98 ± 3, 106 ± 3, 118 ± 3

C[C@H]1CCO[C@H]1Br < CC1(Br)CCOC1 < C[C@H]1COC[C@H]1Br < BrCC1CCOC1 < C=C(CBr)CCO
0, 15 ± 2, 23 ± 2, 27 ± 2, 55 ± 2

CC(=O)CCCC=N < C/C(O)=C/C/C=C/N < C/C(O)=C/CCC=N < C[C@H](O)[C@H]1CCC1=N < C=CNC(C)(O)C=C
0, 49 ± 2, 51 ± 2, 58 ± 2, 76 ± 2

C[C@H]1C(F)=NO[C@H]1C < CC1CCON=C1F < C=C(CC)/C(F)=N/O < C/C=C(C)\C(F)=N/O < C=C(C)/C(F)=N\OC < CC/C(C)=C(/F)N=O
0, 6 ± 2, 26 ± 2, 36 ± 2, 81 ± 2, 95 ± 2

C=C=C1CC[C@@H](C=O)[C@H]1C < C=CC1=CC(OC)C=CC1 < C#CC1=CC(COC)CC1 < C=C=C1CC[C@H]2[C@H](OC)[C@@H]12 < C=C[C@]12CC[C@@H]3[C@H]1[C@@]32OC < C=CC1=CC([C]OC)CC1 < C=C1C2=C[C@@H](CC2)[C@@H]1OC
0, 4 ± 2, 79 ± 2, 113 ± 2, 145 ± 2, 183 ± 2, 323 ± 9

C=NC(Br)=C=C=S < C=C(Br)N=C=C=S < S=C=C1N2CC12Br
0, 26 ± 9, 149 ± 2

C[C@H]1C[C@](C)(Cl)P1CCCl < C=C(Cl)CC(C)PCCCl < C=CCC(C)(Cl)PCCCl
0, 39 ± 3, 44 ± 3

N#Cc1c[nH]cc1O < N#CC1=CNCC1=O < N=C=C1C=NCC1=O < C/N=C\C(=C=O)C#N < N#C/C(C=N)=C1/CO1 < N#CC1=CN2CC12O
0, 13 ± 2, 108 ± 2, 139 ± 2, 224 ± 2, 282 ± 2